Calculated reactions, lowest barriers found (gas phase, electronic energies; reactants and products apart; from a machine-learned potential)

reaction, barrier, reaction energy (eV)
C=C/C(N)=C(/C(C)=O)C(N)=O -> C=CC(=N)/C(C(N)=O)=C(/C)O | 0.36 ± 0.03 | 0.31 ± 0.03
C=C/C(N)=C(/C(C)=O)C(N)=O -> CC(=O)C1=C([O-])[NH2+]CC=C1N | 1.43 ± 0.03 | 0.79 ± 0.03
C=C/C(N)=C(/C(C)=O)C(N)=O -> CC(=O)C1(C(N)=O)CC=C1N | 1.98 ± 0.03 | 0.54 ± 0.03
C=C/C(N)=C(/C(C)=O)C(N)=O -> C=C/C(N)=C/C(C)=O.N=C=O | 2.57 ± 0.03 | 0.64 ± 0.03
C=C/C(N)=C(/C(C)=O)C(N)=O -> C.C=CC(=N)C(=C=O)C(N)=O | 2.97 ± 0.03 | 1.07 ± 0.03
C=C/C(N)=C(/C(C)=O)C(N)=O -> CC(=O)C1=C(N)CCOC1=N | 3.35 ± 0.03 | 0.03 ± 0.03
C=C=C(N)CO -> C=CC1(N)CO1 | 1.75 ± 0.02 | -0.18 ± 0.02
C=C=C(N)CO -> C=O.CC#CN | 2.00 ± 0.02 | 0.97 ± 0.02
C=C=C(N)CO -> C=CC(=N)CO | 2.24 ± 0.02 | -0.84 ± 0.02
C=C=C(N)CO -> C=C(N)C(=C)O | 3.10 ± 0.02 | -0.90 ± 0.02
C=C=C(N)CO -> C#CC(=C)N.O | 3.21 ± 0.02 | 0.45 ± 0.02
C=C=C(N)CO -> CC1=C(N)CO1 | 3.31 ± 0.02 | 0.00 ± 0.02
C=C=C(N)CO -> C=C1CC1(N)O | 3.56 ± 0.09 | 0.25 ± 0.02
C=C=C(N)CO -> C=C=CN.C=O | 4.38 ± 0.02 | 0.98 ± 0.02
C=CCC#CF.CO/C=N/S -> C=CC/C(=C\F)C(N=S)OC | 1.13 ± 0.03 | -1.27 ± 0.09
C=CCC#CF.CO/C=N/S -> C=CC/C=C(\F)C(N=S)OC | 1.23 ± 0.03 | -1.23 ± 0.09
C=CCC#CF.CO/C=N/S -> CO[C@H](N=S)[C@H](C)CC#CF | 1.28 ± 0.03 | -0.14 ± 0.09
C=CCC#CF.CO/C=N/S -> C=CCC#CF.CO/C=[NH+]/[S-] | 2.22 ± 0.03 | 0.55 ± 0.03